Substituent effects on [R]C=C=C with acetaldehyde enolate (addition), computed (gas phase, no zero-point energy; relative to the pair in contact; lowest routes found)

R = cyanomethyl: C=C=CCC#N.C=C[O-] → C=CO/C([CH2-])=C/CC#N

| R | barrier (kJ/mol) | reaction energy (kJ/mol) |
|---|---|---|
| methoxycarbonyl | 29 ± 2 | -75 ± 2 |
| silyl | 31 ± 2 | -36 ± 2 |
| ethynyl | 43 ± 1 | -45 ± 1 |
| fluoromethyl | 52 ± 2 | -28 ± 2 |
| H | 60 ± 1 | 14 ± 1 |
| cyanomethyl | 74 ± 3 | -3 ± 3 |